Substituent effects on [R]COC(C)=O with hydroxide (hydrogen transfer between molecules), computed (electronic energies, gas phase; relative to the pair in contact; lowest routes found; from a machine-learned potential, ±0.5 kcal/mol)

R = methoxy: COCOC(C)=O.[OH-] → CO[CH-]OC(C)=O.O

barrier, kcal/mol
C=CCOC(C)=O.[OH-] → O.[CH2-]/C=C\OC(C)=O: 2
CCCOC(C)=O.[OH-] → CC[CH-]OC(C)=O.O: 12
CC(=O)OCc1ccc(Cl)cc1.[OH-] → CC(=O)O[CH-]c1ccc(Cl)cc1.O: 9
COC(C)=O.[OH-] → O.[CH2-]OC(C)=O: 9
COCOC(C)=O.[OH-] → CO[CH-]OC(C)=O.O: 9
C=C(C)COC(C)=O.[OH-] → O.[CH2-]/C(C)=C/OC(C)=O: 3